Calculated reaction energies (gas phase, no zero-point energy; reactants and products apart; closed-shell steps only; ±0.8 kcal/mol)

reactant: COC(=O)Cc1ccc(Cl)cc1.NN
product: COC=O.NNCc1ccc(Cl)cc1
reaction energy: 8.9 kcal/mol

---

reactant: COC(=O)CC(F)(F)F.NN
product: CO.NNC(=O)CC(F)(F)F
reaction energy: -1.3 kcal/mol

reactant: COC(=O)CC(F)(F)F.NN
product: COC(O)(CC(F)(F)F)NN
reaction energy: -4.7 kcal/mol

reactant: COC(=O)CC(F)(F)F.NN
product: COC(N)(CC(F)(F)F)ON
reaction energy: 13.8 kcal/mol